Calculated reaction energies (gas phase, electronic energies; products apart; closed-shell steps only; from a machine-learned potential, ±0.03 eV)

CO[C@H]1N(C)CSC[C@]1(C)O

| product | reaction energy (eV) |
|---|---|
| CO[C@@H](N(C)C)[C@@](C)(O)C=S | 0.97 |
| COC1C(C)=CSCN1C.O | 0.59 |
| C=C1CSCN(C)C1OC.O | 0.83 |
| COC(N(C)C=S)C(C)(C)O | -0.04 |
| COC(C(C)=O)N(C)CSC | 0.59 |
| C.COC1C(=O)CSCN1C | 0.72 |
| COCN(C)CSCC(C)=O | 0.55 |
| C.CN1CSCC(C)(O)C1=O | -0.55 |